Isomers by computed energy, kJ/mol (gas phase, no zero-point energy; best shapes found; machine-learned potential)

isomer,energy
C[C@H]1C[C@@]2(C)CC[C@@H]1O2,0
CC1=CC[C@H](O)[C@@H](C)C1,12 ± 2
C/C=C(/C)CC(C)C=O,67 ± 2
CCC/C(C)=C\CC=O,72 ± 2
C[C@H]1C[C@@H](C)[C@H]2C[C@@H]1O2,77 ± 2
C/C=C(\O)CC=C(C)C,86 ± 2

isomer,energy
CC1(C)CC(=O)NO1,0
CC1(C)CC(O)=NO1,16 ± 2
C=C(C)CC(=O)NO,45 ± 2
CC(C)(C)ON=C=O,77 ± 2
CC1(C)C=C(O)NO1,97 ± 2
CC(C)(C=C=O)ON,124 ± 2

isomer,energy
SN1C=C(Br)CC1,0
C/C=C(Br)/C=N/S,10 ± 2
C=CC(Br)/C=N/S,30 ± 2
S/N=C/C1(Br)CC1,56 ± 2
[S-]/[NH+]=C/C1(Br)CC1,85 ± 2
S=NCC1(Br)CC1,132 ± 9

isomer,energy
FC1CCCCPO1,0
FCC1CCCPO1,13 ± 2
O=PCCCCCF,32 ± 2
OPCC/C=C/CF,67 ± 2
OPCCC/C=C/F,69 ± 2
O=C(CF)CCCP,92 ± 2
OC(CF)CCC=P,134 ± 2

isomer,energy
C=C(N)CC(C)C=O,0
CC(=N)/C=C(\C)CO,30 ± 2
C=C(/C=C(\C)N)CO,42 ± 2
C=C(N)/C=C(\C)CO,44 ± 2
C/C(N)=C\C1(C)CO1,82 ± 2
C=C([NH3+])[CH-]C(=C)CO,253 ± 2
[CH-]=C([NH3+])/C=C(\C)CO,332 ± 2

isomer,energy
CC(N)C/C=C\F,0
C=CCC(N)CF,7 ± 2
C[C@H]1C[C@@H](CF)N1,28 ± 2

isomer,energy
NC1CC=C(Cl)C1=O,0
NC1C=CC(Cl)=C1O,53 ± 2
C/C=C(/Cl)C(=O)C=N,80 ± 2
O=C1[C@H]2CC[C@]1(Cl)N2,93 ± 2
N[C@H]1C(=O)[C@]2(Cl)C[C@H]12,134 ± 2

isomer,energy
CCC/C=N\C(O)=C\F,0
CCC/C=[NH+]/C([O-])=C/F,57 ± 3
CCCC1N/C(=C/F)O1,60 ± 3
CCC/C=[NH+]\C([O-])=C\F,73 ± 3

isomer,energy
CN1NCC(O)C1(C)C,0
C=NN(C)C(C)(C)CO,31 ± 3
CNN(C)C(C)(C)C=O,39 ± 3
CC(C)N(C)NCC=O,44 ± 3

isomer,energy
C[Si](C)(C)CS(=O)(=O)Cl,0
C[Si](C)(C)S(=O)(=O)CCl,43 ± 3
C=S(=O)(Cl)O[Si](C)(C)C,82 ± 3
C[Si](C)(C)C=S(=O)(O)Cl,164 ± 3
C[Si]1(C)CS(=O)(O)(Cl)C1,255 ± 3